Calculated start, saddle point and product (gas phase, electronic energies; from a machine-learned potential, ±1.5 kJ/mol)

Br[C@]12C[C@H]1S2 → C=CC(=S)Br

8
reactant, positions in Å
Br 2.11 -0.34 1.06
C 0.31 -0.27 0.54
C -0.47 0.85 -0.07
C -0.31 -0.48 -0.75
S -0.90 -1.58 0.55
H -1.42 1.12 0.35
H 0.13 1.66 -0.49
H 0.11 -0.77 -1.70

8
transition state, 125 kJ/mol above the reactant
Br 2.26 -0.12 0.99
C 0.47 -0.50 0.41
C -0.35 0.82 -0.13
C 0.03 -0.26 -0.96
S -0.45 -1.76 1.04
H -1.38 1.02 0.13
H 0.36 1.62 0.01
H -0.53 -0.92 -1.60

8
product, -133 kJ/mol relative to the reactant
Br 2.02 -0.14 1.25
C 0.48 -1.01 0.52
C -0.24 1.14 -0.51
C -0.41 -0.16 -0.27
S 0.21 -2.58 0.80
H -0.97 1.67 -1.11
H 0.60 1.69 -0.13
H -1.27 -0.69 -0.66

Bond lengths, start to saddle to product (Å; atoms in order): C2–C3 1.50, 1.65, 2.49; C4–S5 1.80, 2.54, 2.71